Retro-[2+2] cycloaddition: 12 computed examples (gas phase, no zero-point energy; products apart; closed-shell steps only)

(barrier, reaction energy; eV)
CC1(C)OC(=N)S1 → CC(C)=S.N=C=O: 1.58 ± 0.02, -0.01 ± 0.02
C=N[C@@H](C)[C@H]1CCN1 → C=CC(C)N=C.C=N: 2.72 ± 0.09, 0.73 ± 0.02
C=C(CC)C1OCS1 → C=C(C=S)CC.C=O: 1.81 ± 0.02, 0.28 ± 0.03
CC[C@@]1(Cl)C[C@H](Cl)O1 → C=C(Cl)CC.O=CCl: 2.45 ± 0.02, 0.32 ± 0.02
C/C(=N/N)C1(Br)COC1=O → C/C(=N/N)C(Br)=C=O.C=O: 2.53 ± 0.03, 1.72 ± 0.03
C=C[C@@H]1C[C@@H](C)O1 → C=CC.C=CC=O: 2.67 ± 0.01, 0.26 ± 0.01
CC1C=C(NN)O1 → C#CNN.CC=O: 2.33 ± 0.02, 1.16 ± 0.02
C=C[C@@H]1C[C@@H](C)O1 → C=CC=C.CC=O: 2.73 ± 0.01, 0.18 ± 0.01
FC1=C[C@@H]2[C@@H](F)O[C@@H]2C1 → FC1=CC=CC1.O=CF: 2.54 ± 0.03, 0.05 ± 0.03
CCC(=O)[C@@H]1CN[C@@]1(C)[SiH3] → C=N.CCC(=O)/C=C(\C)[SiH3]: 2.71 ± 0.09, 0.54 ± 0.03
CC(=O)[C@@]1(C)NN(C)[C@@H]1O → C/N=C/O.CC(=N)C(C)=O: 2.05 ± 0.09, -0.84 ± 0.03
CC(C)(C)[C@@]12C[C@@H]1CO2 → C=O.CC(C)(C)C1=CC1: 2.85 ± 0.02, 1.36 ± 0.02